Calculated reactions (gas phase, electronic energies; relative to separate molecules; from a machine-learned potential, ±0.5 kcal/mol)

reactant: N#CO[C:1](F)=[NH:2].NCN=C=[NH:3]
product: N#CO[C:1](F)([NH2:2])[N:3]=C=NCN
bonds: broken N3-H4; formed C1-N3, N2-H4
barrier: 49.0 kcal/mol

reactant: N=C(F)O[C:2]#[N:1].NCN=C=[NH:3]
product: N=C(F)O[C:2](=[NH:1])[N:3]=C=NCN
bonds: broken N3-H4; formed N1-H4, C2-N3
barrier: 51.8 kcal/mol

reactant: C1NC([C:2]#[N:1])S1.C1[N+]23C[B-:3]12[CH2:4]3
product: C1NC([C:2]2=[N:1][B-:3]34C[N+]3(C4)[CH2:4]2)S1
bonds: broken B3-C4; formed N1-B3, C2-C4
barrier: 27.4 kcal/mol

reactant: C[CH:1]1C(N)=C(Cl)[CH2:2]1
product: C/[CH:1]=C(\N)C(Cl)=[CH2:2]
bonds: broken C1-C2
barrier: 35.5 kcal/mol

reactant: C[CH:1]1C(N)=C(Cl)[CH2:2]1
product: C/[CH:1]=C(/N)C(Cl)=[CH2:2]
bonds: broken C1-C2
barrier: 38.9 kcal/mol

reactant: C[CH:1]1C[C:2]([Cl:3])=[C:4]1[NH2:5]
product: C[CH:1]1C[C:2]1=[C:4]=[NH:5].[ClH:3]
bonds: broken C1-C4, C2-Cl3, N5-H6; formed C1-C2, Cl3-H6
barrier: 72.4 kcal/mol

reactant: N[C:3]1=[C:2](Cl)CC1[CH3:1]
product: N[C@:3]12[C@H](C[C@@H:2]1Cl)[CH2:1]2
bonds: broken C1-H4; formed C1-C3, C2-H4
barrier: 81.6 kcal/mol

reactant: C[CH:1]1CC(Cl)=[C:2]1[NH2:3]
product: C[CH2:1]CC(Cl)=[C:2]=[NH:3]
bonds: broken C1-C2, N3-H4; formed C1-H4
barrier: 93.8 kcal/mol